Calculated reactions, lowest barriers found (gas phase, electronic energies; products apart; closed-shell steps only; machine-learned potential)

OCCC(CO)Cc1ccncc1
* C=CC(CO)Cc1ccncc1.O, activation energy 72.7 ± 0.9 kcal/mol; energy change 11.4 ± 0.9 kcal/mol  (loss of water)
* OC[C@H]1CCO[C@H]2C=NC=C[C@@H]2C1, activation energy 80.1 ± 0.9 kcal/mol; energy change 27.1 ± 0.9 kcal/mol


C=C(CCC)C(=C=N)CC
* CCC/C(C)=C(/C#N)CC, activation energy 39.9 ± 0.7 kcal/mol; energy change -27.0 ± 0.7 kcal/mol  ([1,5] hydrogen shift)
* CCCC1=C(CC)[C]NC1, activation energy 43.1 ± 0.7 kcal/mol; energy change 10.0 ± 0.7 kcal/mol  (ring closure (ring of 5))
* C=C.C=C(C)C(=C=N)CC, activation energy 59.9 ± 0.7 kcal/mol; energy change 25.9 ± 0.7 kcal/mol  (loss of ethylene)
* CCC/C(C)=C1\C(=N)C1C, activation energy 71.3 ± 0.7 kcal/mol; energy change 19.5 ± 0.7 kcal/mol


S=C1CC=CCC1
* SC1=CC=CCC1, activation energy 50.9 ± 0.5 kcal/mol; energy change 0.3 ± 0.5 kcal/mol
* S[C@]12CC=C[C@H]1C2, activation energy 65.6 ± 2.1 kcal/mol; energy change 13.7 ± 0.5 kcal/mol
* C1C[C@]23C[C@@H]2[C@@H]1S3, activation energy 69.7 ± 2.1 kcal/mol; energy change 62.4 ± 0.5 kcal/mol


C=C(F)N(C)OCBr
* C/N=C(\C)F.O=CBr, activation energy 30.3 ± 0.7 kcal/mol; energy change -39.0 ± 0.6 kcal/mol
* C/N=C(/F)CBr.C=O, activation energy 33.6 ± 0.6 kcal/mol; energy change -23.4 ± 0.6 kcal/mol  (loss of formaldehyde)
* C/N=C(/F)COCBr, activation energy 40.9 ± 2.1 kcal/mol; energy change -35.1 ± 0.6 kcal/mol  ([1,3] shift of a group)
* C=C(F)N(C)COBr, activation energy 53.0 ± 0.7 kcal/mol; energy change -5.5 ± 0.6 kcal/mol